Addition: 10 computed examples (electronic energies, gas phase; relative to separate molecules; closed-shell steps only)

(reaction energy; kcal/mol)
Brc1ccncn1.NB1CCN1 → NB1C[C@H]([C@@H]2C=C(Br)NC=N2)N1: -2 ± 1
CC1=C[C]NC1.NCOCNN → CC1=CC(NCOCNN)NC1: -39 ± 1
C#CNCN=S.NCN1CS1 → C=C(NCN=S)NCN1CS1: -41 ± 2
CC(C)COO.COC(S)C#N → COC(S)C(=N)OOCC(C)C: -14 ± 1
CS/C=C(\C)S.OC(O)CC=S → CSCC(C)(S)S/C=C/C(O)O: -18 ± 1
CC(=N)C(O)P.NCC(F)=S → C=C(N[C@](F)(S)CN)[C@H](O)P: -7 ± 1
BCCCBr.C=C(Cl)C(=S)S → BCCC(Br)CC(Cl)=C(S)S: -20 ± 1
C1=NCP1.COCO → COCOC1NCP1: -10 ± 1
N#CC(O)CCl.OC1OC(=S)O1 → OC(=C=N[C@@]1(S)O[C@@H](O)O1)CCl: 23 ± 1
ClC1=CNOC1.O=CCC[SiH3] → [SiH3]C/C=C/OC1(Cl)CNOC1: -12 ± 1